Calculated reaction energies (gas phase, no zero-point energy; reactants and products apart; closed-shell steps only; from a machine-learned potential, ±0.5 kcal/mol)

**C[C@@H]1N[C@@]1(CN)ON**
- CC1N=C1CN.NO: ΔE = +24.1 kcal/mol
- CC(CN)C(=N)ON: ΔE = -25.1 kcal/mol
- CC1N/C1=C\N.NO: ΔE = +27.2 kcal/mol
- C=CC(N)(CN)ON: ΔE = -10.8 kcal/mol

* * *

**C[C+]1CCC(S)C1**
- CC1CCC2[SH+]C12: ΔE = -15.3 kcal/mol
- C=C(C)CCC=[SH+]: ΔE = +10.1 kcal/mol  (ring opening)
- CC1CC2CC1[SH+]2: ΔE = -6.9 kcal/mol
- CC1CCC(=[SH+])C1: ΔE = -17.0 kcal/mol  (hydrogen shift)
- C=C(C)CC1C[SH+]1: ΔE = +6.4 kcal/mol  ([1,5] shift of a group)
- SC1CC[CH+]CC1: ΔE = +5.7 kcal/mol
- CC1CC=[S+]CC1: ΔE = -20.7 kcal/mol

* * *

**C#[N+][O-].C=NCBr**
- BrCN1C=NOC1: ΔE = -41.4 kcal/mol  ([3+2] cycloaddition)
- C=[N+]([O-])C/N=C/Br: ΔE = -18.6 kcal/mol  (addition)
- C=NC/[N+]([O-])=C\Br: ΔE = -11.2 kcal/mol

* * *

**C=CC(S)(CC)PC**
- CC[C@@]1(S)[C@H](C)P1C: ΔE = -6.3 kcal/mol
- CCC1(S)CCP1C: ΔE = -9.6 kcal/mol
- C=C/C(CC)=P/C.S: ΔE = +13.9 kcal/mol  (loss of hydrogen sulfide)
- C=CC(=S)PC.CC: ΔE = +13.8 kcal/mol  (loss of ethane)

* * *

**C#C/C=N\CCCl**
- C=C=C/N=C/CCl: ΔE = -1.7 kcal/mol  ([1,5] hydrogen shift)
- C#C/C=N\C=C.Cl: ΔE = +15.2 kcal/mol  (loss of hydrogen chloride)
- C=NC=C=CCCl: ΔE = +1.1 kcal/mol  ([1,5] shift of a group)
- Cl/C=C1/C=NCC1: ΔE = -36.6 kcal/mol
- C=C1C=NCC1Cl: ΔE = -35.0 kcal/mol
- C#C.[C-]#[N+]CCCl: ΔE = +24.5 kcal/mol  (loss of acetylene)

* * *

**C=CCC/C(O)=[O+]/C**
- C/[O+]=C1/CCC(C)O1: ΔE = -17.0 kcal/mol
- C/[O+]=C1/CCCCO1: ΔE = -14.2 kcal/mol
- COC1(O)C[CH+]CC1: ΔE = +33.5 kcal/mol  (ring closure (ring of 5))